Computed activation energies (electronic energies, gas phase; relative to separate molecules; closed-shell steps only; from a machine-learned potential)

reaction, barrier (kJ/mol)
C=CSC(=O)CNOC >> C=CSC(=O)C=N.CO  228 ± 3
CC(Br)(CCO)N=S >> C/C(CCO)=N\SBr  96 ± 9
CC(Br)(CCO)N=S >> Br.C/C(CC=O)=N/S  105 ± 9
CC(Br)(CCO)N=S >> CC1(Br)CCOSN1  163 ± 9
CC(Br)(CCO)N=S >> CC(Br)(/C=C\O)NS  198 ± 9
CC(Br)(CCO)N=S >> OCC/C(CBr)=[NH+]/[S-]  218 ± 9
N=C=C=C=NO.N=CC(N)Cl >> N=C=C=C(N=O)[C@H](N)[C@H](N)Cl  106 ± 3
N=C=C=C=NO.N=CC(N)Cl >> N=CC(Cl)NC(=N)C=C=NO  165 ± 3
CN1S[C@H]2C[C@H]21.N=CC=C=CO >> N/C=C\C(=C/O)CN1S[C@H]2C[C@H]21  270 ± 4
CCOC(F)(F)Cl >> C=C.OC(F)(F)Cl  268 ± 2
CCOC(F)(F)Cl >> CCCl.O=C(F)F  273 ± 2
CCOC(F)(F)Cl >> CCF.O=C(F)Cl  286 ± 2
CCOC(F)(F)Cl >> CCC(F)(Cl)OF  515 ± 2
C/C=C\CC(CN)SN >> C[C@H]1CC[C@@H](CN)SN1  276 ± 3
C/C=C\CC(CN)SN >> C[C@H]1CC[C@H](CN)SN1  279 ± 3
C/C=C\CC(CN)SN >> C/C=C\CCSN.C=N  434 ± 3
CC(=C=O)C(=C=C=N)CO >> CC1C(=O)OCC1=C=C=N  196 ± 3
CC(=C=O)C(=C=C=N)CO >> CC(=C=O)/C(C=C=N)=C\O  248 ± 3
CC(=C=O)C(=C=C=N)CO >> C=C(C=O)C(=C=C=N)CO  307 ± 3
CS[SiH3].FCCC#CS >> CS[SiH2]/C(S)=C/CCF  160 ± 3
CS[SiH3].FCCC#CS >> CS[SiH2]/C(=C\S)CCF  212 ± 3
CCC1=NCSCC1 >> C=NC(=C)CC.C=S  230 ± 2
CCC1=NCSCC1 >> C=[N+]=C(CC)CC[S-]  276 ± 9
CCC1=NCSCC1 >> C=N/C(=C/C)CCS  280 ± 3
CCC1=NCSCC1 >> C=N/C(=C\CS)CC  281 ± 2
CCC1=NCSCC1 >> C=N/C(=C\C)CCS  281 ± 9
CCC1=NCSCC1 >> C=NC(CC)CC=S  292 ± 2
CCC1=NCSCC1 >> CCC(CC)=NC=S  336 ± 9
COC1CC(=S)NN1 >> COC1CC(S)=NN1  163 ± 2
COC1CC(=S)NN1 >> CO.S=C1CC=NN1  222 ± 2
COC1CC(=S)NN1 >> COC1C=C(S)NN1  263 ± 2
COC1CC(=S)NN1 >> COC(=[NH2+])CC(=N)[S-]  323 ± 2
CCC#CC(=N)SC >> C=S.CCC=C=C=N  217 ± 2
CCC#CC(=N)SC >> CCC#CC(=S)NC  265 ± 2
CCC#CC(=N)SC >> CC/C=C1N=C/1SC  376 ± 2
CCC#CC(=N)SC >> C=[S+][C-](N)C#CCC  381 ± 9
CCC#CC(=N)SC >> C#CCC.CSC#N  416 ± 2
C=CP[C@](C)(OC)[C@H](C)O >> C=C(OC)C(C)O.CC=P  226 ± 3
C=CP[C@](C)(OC)[C@H](C)O >> C/C=P/[C@](C)(OC)[C@H](C)O  243 ± 3
C=CP[C@](C)(OC)[C@H](C)O >> C=CPC(C)(C=C)OC.O  299 ± 3
C=CP[C@](C)(OC)[C@H](C)O >> C=CPC(C)OC.CC=O  393 ± 3